Calculated start, saddle point and product (gas phase, no zero-point energy; ±0.03 eV)

CCC1=C(C)NC1CC → CC/C=C(\CC)C(C)=N (ring opening)

Start (Å)
C -1.972 -1.866 0.998
C -1.925 -0.488 0.340
C -0.620 -0.214 -0.314
C -0.193 0.169 -1.530
C -0.768 0.410 -2.874
N 1.168 0.434 -1.150
C 0.794 -0.087 0.217
C 1.053 0.907 1.324
C 2.540 1.135 1.553
H -1.828 -2.651 0.257
H -1.182 -1.963 1.743
H -2.926 -2.034 1.496
H -2.122 0.275 1.097
H -2.721 -0.403 -0.402
H -0.291 -0.230 -3.620
H -1.835 0.200 -2.878
H -0.611 1.445 -3.176
H 1.858 -0.135 -1.633
H 1.283 -1.044 0.424
H 0.578 0.543 2.240
H 0.566 1.847 1.056
H 3.037 0.211 1.854
H 3.008 1.486 0.633
H 2.716 1.877 2.329

Saddle point (Å), 1.30 eV above the start
C -2.132 -1.405 0.956
C -1.820 -0.096 0.231
C -0.457 -0.064 -0.381
C -0.045 0.172 -1.675
C -0.719 -0.112 -2.977
N 1.199 0.720 -1.568
C 0.795 -0.023 0.308
C 1.019 0.661 1.619
C 2.496 0.875 1.913
H -2.092 -2.244 0.263
H -1.402 -1.593 1.743
H -3.121 -1.382 1.411
H -1.921 0.736 0.935
H -2.562 0.079 -0.549
H -0.182 -0.901 -3.509
H -1.741 -0.451 -2.817
H -0.740 0.768 -3.618
H 1.823 0.413 -2.328
H 1.543 -0.760 0.043
H 0.569 0.041 2.404
H 0.480 1.610 1.630
H 3.024 -0.079 1.952
H 2.953 1.479 1.131
H 2.641 1.379 2.866

Product (Å), -0.54 eV from the start
C -2.236 -0.531 0.471
C -1.309 0.547 -0.092
C 0.070 0.028 -0.426
C 0.385 -0.335 -1.838
C -0.768 -0.693 -2.742
N 1.605 -0.335 -2.224
C 1.015 -0.161 0.508
C 0.903 0.149 1.967
C 2.035 1.066 2.427
H -2.372 -1.346 -0.237
H -1.815 -0.953 1.382
H -3.218 -0.121 0.705
H -1.217 1.352 0.638
H -1.765 0.997 -0.974
H -0.400 -1.105 -3.679
H -1.421 -1.427 -2.271
H -1.375 0.183 -2.967
H 1.662 -0.640 -3.194
H 1.966 -0.558 0.172
H 0.952 -0.785 2.534
H -0.059 0.604 2.198
H 3.004 0.599 2.255
H 2.017 2.005 1.877
H 1.949 1.289 3.490

Bond lengths, start to saddle to product (Å; atoms in order): N6–C7 1.51, 2.06, 2.80


NC(=O)N1CC1F → NC1=NC(F)CO1 ([1,3] shift of a group)

Start (Å)
N -0.139 -0.846 -1.849
C -0.753 -0.322 -0.756
O -1.845 -0.648 -0.356
N 0.044 0.683 -0.141
C -0.189 0.916 1.288
C 1.043 0.271 0.812
F 1.169 -1.060 1.046
H -0.694 -1.445 -2.432
H 0.619 -0.342 -2.265
H -0.911 0.259 1.753
H -0.194 1.951 1.593
H 2.011 0.749 0.760

Saddle point (Å), 1.86 eV above the start
N -0.355 -0.716 -2.104
C -0.444 -0.212 -0.848
O -1.487 -0.340 -0.184
N 0.678 0.448 -0.437
C -0.274 0.639 1.455
C 1.025 0.283 0.944
F 1.424 -0.986 1.303
H -1.202 -1.002 -2.554
H 0.456 -0.522 -2.656
H -0.944 -0.086 1.881
H -0.539 1.683 1.474
H 1.825 0.978 1.180

Product (Å), -0.73 eV from the start
N -0.458 -0.509 -2.167
C -0.098 -0.166 -0.911
O -1.114 -0.153 -0.024
N 1.090 0.103 -0.510
C -0.510 0.282 1.207
C 0.990 0.235 0.911
F 1.546 -0.877 1.535
H -1.415 -0.361 -2.427
H 0.241 -0.365 -2.872
H -0.791 -0.403 2.001
H -0.857 1.290 1.423
H 1.541 1.094 1.286

Changing bonds at start, saddle and product (Å; atoms numbered as listed): N4–C5 1.47, 2.13, 2.35; O3–C5 2.81, 2.26, 1.44


C=CC(N)=C=NC(N)O → C/C=C(/N)C#N.NC=O

Start (Å)
C 0.177 -2.580 1.339
C -0.782 -1.665 1.500
C -1.175 -0.668 0.500
N -2.532 -0.228 0.545
C -0.294 -0.175 -0.354
N 0.532 0.274 -1.147
C 1.242 1.540 -0.798
N 0.991 2.579 -1.730
O 2.610 1.276 -0.842
H 0.726 -2.665 0.412
H 0.430 -3.261 2.138
H -1.349 -1.617 2.423
H -2.701 0.541 -0.087
H -3.161 -0.983 0.301
H 0.918 1.863 0.196
H 0.029 2.882 -1.684
H 1.191 2.254 -2.668
H 2.756 0.412 -0.451

Saddle point (Å), 0.82 eV above the start
C 0.744 -1.940 0.928
C -0.416 -1.315 1.269
C -1.339 -0.630 0.414
N -2.613 -0.231 0.944
C -0.932 -0.353 -0.863
N -0.333 0.015 -1.825
C 1.023 1.304 -0.727
N 1.447 2.284 -1.517
O 1.921 0.428 -0.381
H 0.991 -2.143 -0.109
H 1.358 -2.397 1.688
H -0.691 -1.272 2.319
H -2.890 0.684 0.618
H -3.347 -0.878 0.692
H 0.162 1.476 -0.093
H 0.757 2.921 -1.872
H 2.233 2.085 -2.113
H 1.535 -0.258 0.220

Product (Å), -1.78 eV from the start
C 0.428 -1.650 0.529
C -0.876 -1.114 1.016
C -1.665 -0.257 0.351
N -2.834 0.339 0.849
C -1.272 0.219 -0.947
N -0.955 0.613 -1.989
C 2.088 1.350 -0.219
N 2.062 1.405 -1.568
O 3.092 1.278 0.459
H 0.650 -1.319 -0.484
H 0.415 -2.740 0.534
H -1.210 -1.426 2.001
H -3.545 0.479 0.150
H -3.210 -0.150 1.646
H 1.081 1.388 0.223
H 1.187 1.351 -2.060
H 2.927 1.342 -2.070
H 1.246 -1.331 1.174

Bond lengths, start to saddle to product (Å; atoms in order): N6–C7 1.49, 2.17, 3.60; O9–H18 0.96, 0.99, 3.28; C1–H18 4.34, 1.99, 1.09